Computed activation energies (gas phase, no zero-point energy; relative to separate molecules; closed-shell steps only; from a machine-learned potential)

reactant: C=C/C=C/OC.CC([SiH3])Cl
product: COC/C=C\C[SiH2]C(C)Cl
barrier: 33.1 ± 0.7 kcal/mol

reactant: C=C/C=C/OC.CC([SiH3])Cl
product: C=C[C@@H](COC)[SiH2][C@H](C)Cl
barrier: 53.3 ± 0.7 kcal/mol

reactant: C=C/C=C/OC.CC([SiH3])Cl
product: C=CC[C@@H](OC)[C@@](C)([SiH3])Cl
barrier: 82.7 ± 0.7 kcal/mol

reactant: C=C/C=C/OC.CC([SiH3])Cl
product: CO/C=C/CCC(C)([SiH3])Cl
barrier: 84.2 ± 0.9 kcal/mol

---

reactant: C1CC[C+](C2CO2)C1
product: C=[O+]C=C1CCCC1
barrier: 17.7 ± 0.4 kcal/mol

reactant: C1CC[C+](C2CO2)C1
product: C1=C(C2C[OH+]2)CCC1
barrier: 24.3 ± 0.4 kcal/mol

reactant: C1CC[C+](C2CO2)C1
product: O=CC[C+]1CCCC1
barrier: 51.5 ± 2.0 kcal/mol

---

reactant: Br.FCCCCl
product: ClCCCBr.F
barrier: 46.4 ± 0.4 kcal/mol

reactant: Br.FCCCCl
product: Cl.FCCCBr
barrier: 59.3 ± 0.5 kcal/mol

---

reactant: BrC#CC1CNC1
product: BrC1=[C-]C2C[NH+]1C2
barrier: 47.6 ± 0.5 kcal/mol

---

reactant: C[Si](C)(C)C1=CC([O-])(CC#N)C=CC1=O
product: C[Si](C)(C)C1=C([O-])C=CC(=O)C1CC#N
barrier: 7.5 ± 1.1 kcal/mol

reactant: C[Si](C)(C)C1=CC([O-])(CC#N)C=CC1=O
product: C#C[N-]C1([Si](C)(C)C)CC(=O)C=CC1=O
barrier: 57.8 ± 1.1 kcal/mol

---

reactant: C=CCNCl.ONC/C=C/Br
product: ON/C=C/C(Br)CCCNCl
barrier: 34.5 ± 0.8 kcal/mol

reactant: C=CCNCl.ONC/C=C/Br
product: C[C@@H](CNCl)[C@@H](Br)/C=C/NO
barrier: 35.7 ± 0.8 kcal/mol

reactant: C=CCNCl.ONC/C=C/Br
product: ONCCC(Br)C/C=C/NCl
barrier: 36.3 ± 0.8 kcal/mol

reactant: C=CCNCl.ONC/C=C/Br
product: C[C@@H](CNCl)[C@H](Br)/C=C/NO
barrier: 39.9 ± 0.8 kcal/mol

---

reactant: CN1NCCS1.CNSCOC
product: CN.CN1NCCS1.COC=S
barrier: 57.4 ± 0.8 kcal/mol

---

reactant: N[C@@H]1C(=O)S[C@H]1F
product: N=CC(F)S.[C-]#[O+]
barrier: 39.1 ± 0.5 kcal/mol

reactant: N[C@@H]1C(=O)S[C@H]1F
product: NC(C=S)C(=O)F
barrier: 50.3 ± 0.5 kcal/mol

reactant: N[C@@H]1C(=O)S[C@H]1F
product: N/C=C/F.O=C=S
barrier: 50.9 ± 0.5 kcal/mol

reactant: N[C@@H]1C(=O)S[C@H]1F
product: FC=S.NC=C=O
barrier: 54.0 ± 0.5 kcal/mol

reactant: N[C@@H]1C(=O)S[C@H]1F
product: N[C@]1(C=O)S[C@H]1F
barrier: 56.0 ± 0.5 kcal/mol

reactant: N[C@@H]1C(=O)S[C@H]1F
product: O=C1N[C@H]1[C@H](F)S
barrier: 61.1 ± 0.5 kcal/mol

reactant: N[C@@H]1C(=O)S[C@H]1F
product: F.NC1=CSC1=O
barrier: 62.0 ± 0.5 kcal/mol

reactant: N[C@@H]1C(=O)S[C@H]1F
product: NC(=C=O)C(F)S
barrier: 64.3 ± 0.6 kcal/mol